Calculated reactions, lowest barriers found (gas phase, no zero-point energy; reactants and products apart; closed-shell steps only; from a machine-learned potential)

CC#CCBO.CCSC(F)=S
→ CC#CCB(O)SCC.FC=S: Ea = 32 ± 1 kcal/mol   ΔE -17 ± 1 kcal/mol
→ CCSC(F)(S)C(C)=C=CBO: Ea = 35 ± 1 kcal/mol   ΔE -11 ± 1 kcal/mol  (addition)
→ C=C=C(CBO)SC(F)SCC: Ea = 38 ± 1 kcal/mol   ΔE -3 ± 1 kcal/mol  (addition)
→ C=C=C(CBO)C(F)(S)SCC: Ea = 39 ± 1 kcal/mol   ΔE -4 ± 1 kcal/mol  (addition)
C[C@](F)(Cl)[C@@H](C#N)ON
→ CC(F)(Cl)C(=O)C#N.N: Ea = 54 ± 1 kcal/mol   ΔE -27 ± 1 kcal/mol  (loss of ammonia)
→ C/C(F)=C(/C#N)ON.Cl: Ea = 60 ± 1 kcal/mol   ΔE 18 ± 1 kcal/mol  (loss of hydrogen chloride)
→ C/C(Cl)=C(\C#N)ON.F: Ea = 66 ± 1 kcal/mol   ΔE 12 ± 1 kcal/mol  (loss of hydrogen fluoride)
→ C=C(Cl)C(C#N)ON.F: Ea = 71 ± 1 kcal/mol   ΔE 18 ± 1 kcal/mol  (loss of hydrogen fluoride)
→ C[C@](F)(Cl)[C@@H]1ONC1=N: Ea = 89 ± 1 kcal/mol   ΔE 11 ± 1 kcal/mol
N#CC1=NC(Cl)=CC1
→ N#CC1=CCC(Cl)=N1: Ea = 28 ± 1 kcal/mol   ΔE -3 ± 1 kcal/mol  ([1,5] hydrogen shift)
→ N#CC1C=CC(Cl)=N1: Ea = 29 ± 1 kcal/mol   ΔE 0 ± 1 kcal/mol  ([1,5] hydrogen shift)
C=C(CCC[C@H](C)N)[C@H](C)N
→ C=CC(=C)C(C)N.CC(C)N: Ea = 97 ± 2 kcal/mol   ΔE 20 ± 1 kcal/mol
→ C=C(CCC)C(C)N.CC=N: Ea = 103 ± 1 kcal/mol   ΔE 18 ± 1 kcal/mol
→ C[C@H](N)[C@H]1CC[C@@H]([C@H](C)N)C1: Ea = 112 ± 1 kcal/mol   ΔE -16 ± 1 kcal/mol
C=C[SiH](C)S.CNSSC
→ CSSN(C)[C@H](C)[Si@@H](C)S: Ea = 54 ± 1 kcal/mol   ΔE -20 ± 1 kcal/mol  (addition)
→ CNSSC[C@H](C)[Si@H](C)S: Ea = 64 ± 1 kcal/mol   ΔE -25 ± 1 kcal/mol
C[SiH2]CCC(C)(Br)CNN
→ C[SiH2]CCC(C)(Br)C=N.N: Ea = 63 ± 1 kcal/mol   ΔE -14 ± 1 kcal/mol  (loss of ammonia)
CC(N)(N)C=O.NSSCNO
→ CC(N)(N)C(O)ONCSSN: Ea = 32 ± 1 kcal/mol   ΔE -19 ± 1 kcal/mol  (addition)
NCSC1=CN1.O/C=C\NO
→ NCSC1([NH+](O)/C=C\[O-])CN1: Ea = 6 ± 1 kcal/mol   ΔE -41 ± 1 kcal/mol  (addition)
→ NCS[C@]1([C@@H](C=O)NO)CN1: Ea = 8 ± 1 kcal/mol   ΔE -68 ± 1 kcal/mol  (addition)
→ NCSC1=N[C@H]1[C@H](O)CNO: Ea = 22 ± 1 kcal/mol   ΔE -64 ± 1 kcal/mol  (addition)